Lowest calculated barriers found (electronic energies, gas phase; reactants and products apart)

reactant: CC(CO)S/C=C/C=N
product: C=CCO.N=CCC=S
reaction energy: +124 ± 3 kJ/mol
barrier: 214 ± 3 kJ/mol

reactant: CC(CO)S/C=C/C=N
product: C/C=C\O.N=CCC=S
reaction energy: +100 ± 3 kJ/mol
barrier: 218 ± 3 kJ/mol

reactant: CC(CO)S/C=C/C=N
product: C[C@@H]1CO[C@H](CC=N)S1
reaction energy: -35 ± 3 kJ/mol
barrier: 235 ± 3 kJ/mol

reactant: CC(CO)S/C=C/C=N
product: C[C@@]1(CO)S[C@H]1/C=C/N
reaction energy: -24 ± 3 kJ/mol
barrier: 398 ± 9 kJ/mol

reactant: COC/C(C)=N/C(N)O
product: COC/C(C)=N/C=O.N
reaction energy: +27 ± 3 kJ/mol
barrier: 164 ± 3 kJ/mol

reactant: COC/C(C)=N/C(N)O
product: C=C(COC)/N=C/O.N
reaction energy: +49 ± 3 kJ/mol
barrier: 170 ± 3 kJ/mol

reactant: COC/C(C)=N/C(N)O
product: C=C(COC)/N=C\O.N
reaction energy: +49 ± 3 kJ/mol
barrier: 192 ± 3 kJ/mol

reactant: COC/C(C)=N/C(N)O
product: C=C(COC)/N=C/N.O
reaction energy: +39 ± 3 kJ/mol
barrier: 202 ± 3 kJ/mol

reactant: COC/C(C)=N/C(N)O
product: COC/C(C)=N/C=N.O
reaction energy: +52 ± 3 kJ/mol
barrier: 242 ± 3 kJ/mol

reactant: COC/C(C)=N/C(N)O
product: CO/C=C(\C)NC(N)O
reaction energy: +18 ± 3 kJ/mol
barrier: 277 ± 3 kJ/mol

reactant: Br[C@@]12C[C@@H]1CO2
product: BrCC1=CCO1
reaction energy: -48 ± 2 kJ/mol
barrier: 203 ± 9 kJ/mol

reactant: Br[C@@]12C[C@@H]1CO2
product: CC1=C(Br)OC1
reaction energy: -48 ± 2 kJ/mol
barrier: 276 ± 2 kJ/mol

reactant: CN1O[Si]1(C)O
product: C=N[Si](C)(O)O
reaction energy: -256 ± 2 kJ/mol
barrier: 158 ± 2 kJ/mol

reactant: CN1O[Si]1(C)O
product: CN1[OH+][Si]1(C)[O-]
reaction energy: +126 ± 2 kJ/mol
barrier: 197 ± 2 kJ/mol

reactant: CN1O[Si]1(C)O
product: C.CN1O[Si]1=O
reaction energy: +205 ± 2 kJ/mol
barrier: 288 ± 2 kJ/mol

reactant: C=C=C(O)N1CC1
product: C=C/N=C(/O)C=C
reaction energy: -185 ± 2 kJ/mol
barrier: 152 ± 9 kJ/mol

reactant: C=C=C(O)N1CC1
product: C=CC(=O)N1CC1
reaction energy: -145 ± 2 kJ/mol
barrier: 156 ± 2 kJ/mol

reactant: C=C=C(O)N1CC1
product: C=C=C([O-])[NH+]1CC1
reaction energy: +85 ± 2 kJ/mol
barrier: 159 ± 2 kJ/mol

reactant: C=C=C(O)N1CC1
product: C1CN1.C=C=C=O
reaction energy: +73 ± 2 kJ/mol
barrier: 159 ± 2 kJ/mol

reactant: C=C=C(O)N1CC1
product: C=C=C(O)/N=C/C
reaction energy: -86 ± 2 kJ/mol
barrier: 208 ± 9 kJ/mol

reactant: C=C=C(O)N1CC1
product: C1=NC1.CC#CO
reaction energy: +151 ± 2 kJ/mol
barrier: 245 ± 2 kJ/mol

reactant: C/C(=C/Cl)CF.C=C=NC#CC
product: C=C1N=C=C(C)[C@@](C)(CF)[C@H]1Cl
reaction energy: -136 ± 4 kJ/mol
barrier: 99 ± 4 kJ/mol